Calculated reactions, lowest barriers found (gas phase, electronic energies; relative to separate molecules; products apart, ions in contact; closed-shell steps only)

reaction, reaction energy, barrier (kJ/mol)
C=C=C(C=C)C1(C)C=C1>>C=C1CC=C1C1(C)C=C1  -26 ± 2  150 ± 2
C=C=C(C=C)C1(C)C=C1>>C#C.CC#CC1(C)C=C1  163 ± 2  302 ± 2
O=CC/C(=C/Cl)NS>>O[C@@H]1C/C(=N/S)[C@@H]1Cl  29 ± 2  205 ± 2
O=CC/C(=C/Cl)NS>>OC1C/C(=C/Cl)NS1  -35 ± 2  208 ± 3
O=CC/C(=C/Cl)NS>>O=CC/C(CCl)=[NH+]\[S-]  -8 ± 2  234 ± 2
O=CC/C(=C/Cl)NS>>N=C1C[C@@H](S)O[C@H]1Cl  -59 ± 2  243 ± 3
O=CC/C(=C/Cl)NS>>OC1C/C(=C/Cl)N1S  51 ± 2  251 ± 2
O=CC/C(=C/Cl)NS>>O/C=C/C(=C/Cl)NS  24 ± 2  285 ± 2
O=CC/C(=C/Cl)NS>>S/N=C1/CCOC1Cl  -29 ± 2  306 ± 9
O=CC/C(=C/Cl)NS>>[O-]CC/C(=C/Cl)N=[SH+]  276 ± 9  326 ± 9
N/C(O)=N/CO.O=C1O/C1=C\S>>N/C(O)=[NH+]/CO.O=C1O/C1=C\[S-]  -12 ± 4  6 ± 4
COC(C)(O)O.FSC1=C(Br)C1>>CC(=O)O.COC1(Br)CC1=S.F  -142 ± 4  73 ± 4
COC(C)(O)O.FSC1=C(Br)C1>>CO[C@@](C)(O)O[C@@]1(Br)C[C@@H]1SF  -157 ± 4  171 ± 4
CNC(CBr)NC>>Br.C=C(NC)NC  46 ± 2  252 ± 2
CNC(CBr)NC>>CNC(C)NCBr  -28 ± 2  318 ± 2
CC/C(C)=C(\C)S>>CCC(C)C(C)=S  -11 ± 2  203 ± 2
C=C(C)/C(C)=C/CCl>>CC1=C(C)C(CCl)C1  19 ± 2  180 ± 2
C=C(C)/C(C)=C/CCl>>C=CC(=C)C(=C)C.Cl  78 ± 2  187 ± 2
C=C(C)/C(C)=C/CCl>>C=CC(C)(Cl)C(=C)C  16 ± 2  205 ± 2
C=C(C)/C(C)=C/CCl>>C=C/C(C)=C(/C)CCl  5 ± 2  214 ± 2
C=C(C)/C(C)=C/CCl>>CC(C)=C(C)/C=C/Cl  1 ± 2  303 ± 2
CCC(C)(CF)N(C)C>>C=C(CC)CF.CNC  76 ± 3  288 ± 3
C=CC(Cl)(Br)CCC>>Br.C=C/C(Cl)=C\CC  62 ± 3  187 ± 9
C=CC(Cl)(Br)CCC>>CCC/C(Br)=C\CCl  -9 ± 2  203 ± 9
C=CC(Cl)(Br)CCC>>C=C=C(Br)CCC.Cl  113 ± 2  242 ± 9
C=CC(Cl)(Br)CCC>>C=CC(Br)(CC)CCl  -6 ± 2  304 ± 2
CCC1(OCO)CCO1>>C=O.CCC1(O)CCO1  70 ± 2  210 ± 2
CCC1(OCO)CCO1>>C=C(CC)OCO.C=O  77 ± 2  238 ± 2
CCC1(OCO)CCO1>>C=C.CCC(=O)OCO  -31 ± 2  267 ± 2
CCC1(OCO)CCO1>>CC/C(=C/CO)OCO  10 ± 2  405 ± 2
CC(C)C#CN.FC1C2=CNN21>>CC(C)C(=C=N)[C@@H]1NN2[C@H]1[C@@H]2F  -301 ± 4  29 ± 4
CC[C@@H](C)[C@](C)(O)ONC>>C=N.CCC(C)C(C)(O)O  -72 ± 3  247 ± 3
CC[C@@H](C)[C@](C)(O)ONC>>C.CC/C(C)=C(\O)ONC  92 ± 3  441 ± 3